Retro-[2+2] cycloaddition, calculated (gas phase, no zero-point energy; products apart; closed-shell steps only; machine-learned potential, ±0.6 kcal/mol)

(barrier, reaction energy; kcal/mol)
CN[C@@]1(O)OC[C@H]1Cl → C=CCl.CNC(=O)O: 44.3, -16.8
C/N=C/C1CC(=O)O1 → C=C/C=N/C.O=C=O: 39.8, -15.2
CC[C@@]1(F)CO[C@@]1(C)CC → C=C(F)CC.CCC(C)=O: 71.4, 2.2
N[C@@]1(Cl)O[C@H](O)S1 → NC(=O)Cl.OC=S: 22.9, -15.7
FC(=S)OC1([SiH3])CCO1 → C=C.O=C([SiH3])OC(F)=S: 59.3, 1.6
CN1C(=O)OC1(C)CN → C/N=C(/C)CN.O=C=O: 36.0, -1.6